Lowest calculated barriers found (gas phase, no zero-point energy; reactants and products apart)

Start: O=NC/C=N\[SiH3]
→ ON1CC1N=[SiH2]: barrier 39.3 ± 0.4 kcal/mol, energy change 20.5 ± 0.4 kcal/mol
Start: CCC(=C=O)C(=O)C1NCS1
→ C=[NH+]C1SC(=O)C(CC)=C1[O-]: barrier 25.7 ± 0.8 kcal/mol, energy change -6.6 ± 0.8 kcal/mol
→ CCC(=C=O)[C@@]12O[C@@H]1NCS2: barrier 32.4 ± 0.8 kcal/mol, energy change 8.8 ± 0.8 kcal/mol
→ CCC(=C=O)C(=O)/C=[NH+]/C[S-]: barrier 33.6 ± 2.1 kcal/mol, energy change 18.4 ± 0.8 kcal/mol
→ CCC(=C=O)/C(O)=C1\NCS1: barrier 72.1 ± 0.8 kcal/mol, energy change 16.1 ± 0.8 kcal/mol
Start: BNCCF.CCC#CCN
→ CC/C(BNCCF)=C\CN: barrier 26.2 ± 0.8 kcal/mol, energy change -43.6 ± 0.8 kcal/mol
Start: C=C1O[C@@H]2C[C@H](O1)C(=S)O2
→ O=C1CSC2=CCC(O1)O2: barrier 38.8 ± 0.7 kcal/mol, energy change -2.9 ± 0.7 kcal/mol
→ O=CCC1OC(=O)CC1=S: barrier 46.2 ± 0.8 kcal/mol, energy change -24.5 ± 0.7 kcal/mol
→ CC(=O)OC1C=COC1=S: barrier 58.9 ± 0.7 kcal/mol, energy change -15.4 ± 0.7 kcal/mol
→ C=C1OC2=C(S)OC(C2)O1: barrier 77.7 ± 0.7 kcal/mol, energy change 55.1 ± 0.7 kcal/mol
Start: COC1(S)OC1=S
→ COC1(S)SC1=O: barrier 3.9 ± 0.5 kcal/mol, energy change -15.0 ± 0.5 kcal/mol
→ COC(=O)C(=S)S: barrier 26.0 ± 0.6 kcal/mol, energy change -40.9 ± 0.5 kcal/mol
Start: CCC(C)/C=C(\N)NC
→ CCC(C)/C=C(\[NH-])[NH2+]C: barrier 52.1 ± 0.6 kcal/mol, energy change 39.8 ± 0.6 kcal/mol
→ CCC(C)/C=C(\[NH3+])[N-]C: barrier 53.4 ± 0.6 kcal/mol, energy change 45.0 ± 0.6 kcal/mol
→ C.CC/C=C/C(=N)NC: barrier 64.9 ± 0.6 kcal/mol, energy change 9.0 ± 0.6 kcal/mol